Calculated reactions, lowest barriers found (gas phase, no zero-point energy; products apart; closed-shell steps only)

Reactions of CNC1=C(C(C)(C)O)C1

| product | barrier (kcal/mol) | reaction energy (kcal/mol) |
|---|---|---|
| CC(C)=O.CNC1=CC1 | 60.0 ± 0.7 | 13.0 ± 0.6 |
| C.C/N=C1\C\C1=C(/C)O | 72.9 ± 0.6 | 9.0 ± 0.6 |
| C.CNC1=CC/1=C(\C)O | 77.0 ± 2.1 | 25.6 ± 0.6 |
| CN=C=C(C)C(C)(C)O | 79.6 ± 0.6 | -26.4 ± 0.6 |
| C.CNC1=C(C(C)=O)C1 | 85.4 ± 0.7 | 2.4 ± 0.6 |